Loss of methanol, calculated reaction energy (gas phase, electronic energies; products apart; closed-shell steps only; ±0.6 kcal/mol)

reaction energy in kcal/mol
CC(C)=CC(S)CO → C=C(C)/C=C/S.CO: 24.2
C=C(NC)C(N)(S)OC → C=C(NC)C(=N)S.CO: 10.5
COCC1CCCCN1 → C1C[C@H]2C[C@@H]1CN2.CO: 10.9
CCCC/C(OC)=C(/C)O → CCCC=C=C(C)O.CO: 28.4
CON1CSC1C → CC1N=CS1.CO: -20.9
COC(=O)C(C)(N)CCO → CC1(CCO)NC1=O.CO: 52.4
C=CC(C)(CO)/N=C(\C)C=N → C=C/C(C)=N/C(=C)C=N.CO: 20.4
CON(C)CO → C/N=C/O.CO: -26.6
CO[C@H](C)[C@@](C)(N)F → C=CC(C)(N)F.CO: 19.4
COC[C@H](N)[C@H](C)CO → C=CC(N)COC.CO: 26.6
CON1CSC1C → CC1=NCS1.CO: -24.2
COC1(N)CCSC1=O → CO.NC1=CCSC1=O: 11.4